Retro-[4+2] cycloaddition, calculated barrier and reaction energy (gas phase, electronic energies; products apart; machine-learned potential, ±0.5 kcal/mol)

barrier, reaction energy in kcal/mol
- COP1NC2C=CN21 → C1=CN=C1.COP=N: 47, 47
- NC1CC=NCN1 → C=CN=C.N=CN: 45, 27
- COC1=C=CC(O)CO1 → C=O.COC#C/C=C/O: 46, 20
- C[C@H]1C[C@H](C=O)C=C(Cl)O1 → C=CC.O=C/C=C/C(=O)Cl: 44, 21
- CN1C=NC(N)(F)C=C1F → C#N.C/N=C(F)/C=C(\N)F: 49, 18
- COC1=C=CC(O)CO1 → C#CC(=O)OC.C=CO: 33, -11